Computed barriers and reaction energies (electronic energies, gas phase; relative to the pair in contact; products in contact; closed-shell steps only; ±0.6 kcal/mol)

reactant: C/N=C/c1ccnc[cH:1]1.N#C[CH2-:2]
product: C[N-]/C=C1/C=CN=C[CH:1]1[CH2:2]C#N
bonds: formed C1–C2
barrier: 3.9 kcal/mol
reaction energy: -15.8 kcal/mol

reactant: C(=N\[CH3:1])/c1ccncc1.N#C[CH2-:2]
product: C1=CC(=CN=[CH2:1])C=C[N-]1.N#C[CH3:2]
bonds: broken C1–H3; formed H3–C2
barrier: 7.3 kcal/mol
reaction energy: -20.6 kcal/mol

reactant: C/N=[CH:1]/c1ccncc1.N#C[CH2-:2]
product: CN=[C:1]=C1C=C[N-]C=C1.N#C[CH3:2]
bonds: broken C1–H3; formed H3–C2
barrier: 8.9 kcal/mol
reaction energy: +2.1 kcal/mol

---

reactant: C#[C:1]/C=N/C.N#C[CH2-:2]
product: [CH-]=[C:1](/C=N/C)[CH2:2]C#N
bonds: formed C1–C2
barrier: 12.2 kcal/mol
reaction energy: -12.1 kcal/mol

reactant: C/N=C/C#[CH:1].N#C[CH2-:2]
product: C[N-]C=C=[CH:1][CH2:2]C#N
bonds: formed C1–C2
barrier: 12.7 kcal/mol
reaction energy: -25.3 kcal/mol

reactant: C#C/[CH:1]=N/C.N#C[CH2-:2]
product: N#C[CH3:2].[CH-]=C=[C:1]=NC
bonds: broken C1–H3; formed H3–C2
barrier: 13.4 kcal/mol
reaction energy: +5.6 kcal/mol

---

reactant: C/N=[CH:1]/[Cl:2].N#C[CH2-:3]
product: C[N+]#[C-:1].N#C[CH3:3].[Cl-:2]
bonds: broken C1–Cl2, C1–H4; formed H4–C3
barrier: 7.7 kcal/mol
reaction energy: -42.2 kcal/mol

reactant: Cl/C=N/[CH3:1].N#C[CH2-:2]
product: Cl/C=N/[CH2-:1].N#C[CH3:2]
bonds: broken C1–H3; formed H3–C2
barrier: 18.7 kcal/mol
reaction energy: +7.9 kcal/mol

---

reactant: C=NC[S:1](=O)[CH3:2].[O-]P(O)(O)=[O:3]
product: C=NC[S:1][O-].O=P(O)(O)[O:3][CH3:2]
bonds: broken S1–C2; formed C2–O3
barrier: 58.0 kcal/mol
reaction energy: +27.4 kcal/mol